Lowest calculated barriers found (electronic energies, gas phase; reactants and products apart; from a machine-learned potential, ±4 kJ/mol)

Start: CCC1N=C1P.CCN(N)SN
1. CCC1N=C1NN(CC)SN.P; barrier 221 kJ/mol, reaction energy -9 kJ/mol